Calculated relative energies of isomers, kcal/mol (gas phase, no zero-point energy; best shapes found; machine-learned potential, ±0.5 kcal/mol)

CCC1=CC=C(C)C1  0
C=C(C)/C=C/C=C/C  14
C=C(C)/C=C\C=C\C  18
CC/C=C1/C=C(C)C1  27
C=C(C)C=C=CCC  30
CC(C)=CC1=CC1C  47

C=CCC(=O)Br  0
O=C(Br)C1CC1  3
O=C=CCCBr  8
C=C/C=C(\O)Br  15
OC(Br)=C1CC1  35

CCc1c[nH]cc1C  0
CCC1=C(C)CN=C1  12
CCC1=CN=CC1C  16
CC[C@]12C=NC[C@H]1C2  26
CCC1=C(C)CN[C]1  46

C=C1C[SiH2]CC(O)C1=N  0
C=C(C[SiH2]C)C(=N)C=O  11
CC(=C=N)C[SiH2]CC=O  19